Calculated reactions, lowest barriers found (gas phase, electronic energies; relative to separate molecules; products in contact; from a machine-learned potential)

O=Cc1ccccn1.O=[O+][O-]
* O=CC1=NC=C[C@@H]2OOO[C@H]12, Ea = 14 ± 1 kcal/mol, energy change -20 ± 1 kcal/mol  (cycloaddition)
* O=C[C@@]12N=CC=C[C@@H]1OOO2, Ea = 14 ± 1 kcal/mol, energy change -20 ± 1 kcal/mol  ([3+2] cycloaddition)
* O=CC1=C[C@@H]2OOO[C@@H]2C=N1, Ea = 15 ± 1 kcal/mol, energy change -19 ± 1 kcal/mol  ([3+2] cycloaddition)
* O=C(OOO)c1ccccn1, Ea = 18 ± 2 kcal/mol, energy change -61 ± 1 kcal/mol  (addition)
* c1ccc(C2OOOO2)nc1, Ea = 19 ± 1 kcal/mol, energy change 8 ± 1 kcal/mol  ([3+2] cycloaddition)
* O=Cc1ccc(OOO)cn1, Ea = 35 ± 2 kcal/mol, energy change -44 ± 1 kcal/mol  (addition)


O=[O+][O-].[SiH3]c1ccccn1
* [SiH3][C@@]12N=CC=C[C@@H]1OOO2, Ea = 12 ± 1 kcal/mol, energy change -24 ± 1 kcal/mol  ([3+2] cycloaddition)
* [SiH3]C1=C[C@@H]2OOO[C@@H]2C=N1, Ea = 14 ± 1 kcal/mol, energy change -22 ± 1 kcal/mol  ([3+2] cycloaddition)
* [SiH3]C1=NC=C[C@@H]2OOO[C@H]12, Ea = 14 ± 1 kcal/mol, energy change -21 ± 1 kcal/mol  (cycloaddition)


Fc1ccc(-c2ccccn2)cc1.O=[O+][O-]
* Fc1ccc([C@@]23N=CC=C[C@@H]2OOO3)cc1, Ea = 12 ± 1 kcal/mol, energy change -22 ± 1 kcal/mol  ([3+2] cycloaddition)
* F[C@@]12C=CC(c3ccccn3)=C[C@@H]1OOO2, Ea = 13 ± 1 kcal/mol, energy change -30 ± 1 kcal/mol  (cycloaddition)
* Fc1ccc(C2=NC=C[C@@H]3OOO[C@H]23)cc1, Ea = 14 ± 1 kcal/mol, energy change -23 ± 1 kcal/mol  (cycloaddition)
* Fc1ccc(-c2cccc#[n+]2)cc1.[O-]OO, Ea = 30 ± 2 kcal/mol, energy change 24 ± 2 kcal/mol  (hydrogen transfer between molecules)
* OOOc1ccnc(-c2ccc(F)cc2)c1, Ea = 33 ± 2 kcal/mol, energy change -47 ± 1 kcal/mol  (addition)


Brc1ccccn1.O=[O+][O-]
* BrC1=N[C@@H]2OOO[C@@H]2C=C1, Ea = 13 ± 1 kcal/mol, energy change -26 ± 1 kcal/mol  (cycloaddition)
* BrC1=NC=C[C@@H]2OOO[C@H]12, Ea = 14 ± 1 kcal/mol, energy change -22 ± 1 kcal/mol  (cycloaddition)
* BrC1=C[C@@H]2OOO[C@@H]2C=N1, Ea = 15 ± 1 kcal/mol, energy change -19 ± 1 kcal/mol  ([3+2] cycloaddition)
* Br[C@@]12N=CC=C[C@@H]1OOO2, Ea = 16 ± 1 kcal/mol, energy change -25 ± 1 kcal/mol  ([3+2] cycloaddition)
* OOOc1cccc(Br)n1, Ea = 31 ± 2 kcal/mol, energy change -52 ± 1 kcal/mol  (addition)


COCc1ccccn1.O=[O+][O-]
* COC[C@@]12N=CC=C[C@@H]1OOO2, Ea = 13 ± 1 kcal/mol, energy change -25 ± 1 kcal/mol  ([3+2] cycloaddition)
* COCC1=NC=C[C@@H]2OOO[C@H]12, Ea = 13 ± 1 kcal/mol, energy change -22 ± 1 kcal/mol  (cycloaddition)
* COC(OOO)c1ccccn1, Ea = 15 ± 2 kcal/mol, energy change -53 ± 1 kcal/mol  (addition)
* COCc1cccc#[n+]1.[O-]OO, Ea = 28 ± 2 kcal/mol, energy change 24 ± 2 kcal/mol  (hydrogen transfer between molecules)
* COCc1cc(OOO)ccn1, Ea = 33 ± 2 kcal/mol, energy change -46 ± 1 kcal/mol  (addition)


FC(F)(F)Oc1ccccn1.O=[O+][O-]
* FC(F)(F)OC1=N[C@@H]2OOO[C@@H]2C=C1, Ea = 12 ± 1 kcal/mol, energy change -27 ± 1 kcal/mol  (cycloaddition)
* FC(F)(F)OC1=NC=C[C@@H]2OOO[C@H]12, Ea = 14 ± 1 kcal/mol, energy change -23 ± 1 kcal/mol  (cycloaddition)
* FC(F)(F)O[C@@]12N=CC=C[C@@H]1OOO2, Ea = 15 ± 1 kcal/mol, energy change -24 ± 1 kcal/mol  ([3+2] cycloaddition)
* OOOc1ccnc(OC(F)(F)F)c1, Ea = 36 ± 2 kcal/mol, energy change -46 ± 1 kcal/mol  (addition)
* OOOc1ccc(OC(F)(F)F)nc1, Ea = 36 ± 2 kcal/mol, energy change -42 ± 1 kcal/mol  (addition)